Calculated reaction path (electronic energies, gas phase; machine-learned potential, ±2 kJ/mol)

COC1(CN)[SH+][BH-]1C → CO.C[BH-]1[S+]=C1CN (loss of methanol)

Start (Å)
C 0.18 -0.65 2.44
B 0.84 -0.61 1.01
C 0.03 -0.27 -0.28
S 0.11 -2.14 -0.29
C -1.41 0.19 -0.25
N -2.09 -0.13 -1.50
O 0.69 0.21 -1.43
C 1.37 1.43 -1.19
H 0.68 -1.34 3.11
H 0.27 0.35 2.89
H -0.88 -0.89 2.45
H 2.03 -0.61 0.89
H 1.25 -2.18 -0.98
H -1.93 -0.29 0.58
H -1.38 1.26 -0.03
H -3.01 0.30 -1.52
H -1.56 0.24 -2.27
H 0.67 2.22 -0.89
H 2.13 1.31 -0.42
H 1.83 1.71 -2.13

Saddle point (Å), 121 kJ/mol above the start
C 0.07 -0.73 2.53
B 0.77 -0.61 1.12
C -0.09 -0.28 -0.14
S 0.19 -2.08 -0.21
C -1.45 0.33 -0.25
N -2.16 -0.10 -1.45
O 0.71 0.05 -1.39
C 1.64 1.14 -1.30
H 0.59 -1.45 3.17
H 0.09 0.23 3.05
H -0.98 -1.05 2.47
H 1.95 -0.42 1.05
H 1.03 -1.09 -1.31
H -2.01 0.01 0.63
H -1.33 1.42 -0.18
H -3.08 0.31 -1.48
H -1.67 0.20 -2.28
H 1.07 2.05 -1.10
H 2.36 0.96 -0.50
H 2.13 1.22 -2.26

Product (Å), 36 kJ/mol from the start
C 0.19 -1.29 3.13
B 0.59 -0.50 1.83
C -0.35 -0.40 0.62
S 0.29 -1.71 -0.11
C -1.42 0.52 0.14
N -2.03 0.13 -1.12
O 0.50 0.25 -2.89
C 1.54 1.06 -2.36
H 1.03 -1.87 3.52
H -0.06 -0.56 3.91
H -0.66 -1.95 3.00
H 1.60 0.14 1.78
H 0.57 -0.62 -2.48
H -2.18 0.54 0.92
H -0.96 1.52 0.15
H -2.86 0.67 -1.28
H -1.39 0.30 -1.89
H 1.42 2.05 -2.79
H 1.48 1.14 -1.27
H 2.53 0.68 -2.62

Bond lengths, start to saddle to product (Å; atoms in order): C3–O7 1.41, 1.52, 3.66; S4–H13 1.34, 1.70, 2.62; O7–H13 2.49, 1.19, 0.96